Calculated relative energies of isomers, kcal/mol (electronic energies, gas phase; best shapes found)

| isomer | energy |
|---|---|
| COC(=S)OC=O | 0.0 |
| COC(C=O)=S=O | 33.1 ± 0.5 |
| COC(=O)/C=[O+]\[S-] | 49.4 ± 0.5 |
| CO[C@]12O[C@H]1OS2 | 63.7 ± 0.5 |

| isomer | energy |
|---|---|
| C=C(C)C=C=S | 0.0 |
| CC(C)=C=C=S | 8.4 ± 0.4 |
| C=C(C)C#CS | 14.5 ± 0.4 |

| isomer | energy |
|---|---|
| CC([SiH3])C(=S)CN | 0.0 |
| NCC(=S)CC[SiH3] | 2.3 ± 0.5 |
| NC[C@]1(S)C[C@H]1[SiH3] | 10.5 ± 0.5 |

| isomer | energy |
|---|---|
| CC1SC(=S)N1O | 0.0 |
| C/C=[N+](/O)C(=S)[S-] | 12.2 ± 0.5 |
| CC1SC(=S)[NH+]1[O-] | 31.5 ± 0.5 |

| isomer | energy |
|---|---|
| CC1COC1=O | 0.0 |
| C=C(O)CC=O | 12.1 ± 0.3 |
| C=C(O)/C=C/O | 16.7 ± 0.3 |
| O=C1CC1CO | 37.8 ± 0.3 |
| O[C@]12C[C@H]1CO2 | 44.7 ± 0.3 |

| isomer | energy |
|---|---|
| N#CC(=O)C1(N)CCCC1=N | 0.0 |
| N=C1N=C2CCCC2(N)C1=O | 0.1 ± 0.8 |
| CCCC(N)(C#N)C(=O)C#N | 7.7 ± 0.8 |
| C=CC/C(N)=C(/N)C(=O)C#N | 10.1 ± 0.8 |
| CCCC(=N)C(=N)C(=O)C#N | 16.4 ± 0.8 |

| isomer | energy |
|---|---|
| COC1=NCNC1OC=O | 0.0 |
| CO[C@]12N=CN[C@H]1OCO2 | 7.2 ± 0.7 |
| COCOC1NC=NC1=O | 9.3 ± 0.7 |
| COC1(OCO)C=NC=N1 | 24.5 ± 0.7 |

| isomer | energy |
|---|---|
| CN1C(=S)OCC1(C)C | 0.0 |
| CC1COC(=S)N(C)C1 | 7.8 ± 0.6 |
| C=C(C)COC(=S)NC | 15.6 ± 0.6 |
| CN(C=S)C(C)(C)C=O | 16.3 ± 0.6 |
| C=NC(=S)OCC(C)C | 23.6 ± 0.6 |
| C=C(C)CO/C(S)=N/C | 29.2 ± 0.6 |

| isomer | energy |
|---|---|
| O=C(F)C(=O)/N=C\Br | 0.0 |
| O=C1N=COC1(F)Br | 1.1 ± 0.6 |
| F[C@]12OC=N[C@@]1(Br)O2 | 28.1 ± 0.6 |
| O=CN1C(=O)C1(F)Br | 32.8 ± 0.6 |
| O=C/N=C1/OC1(F)Br | 39.9 ± 0.6 |

| isomer | energy |
|---|---|
| O=C1CC(=S)C=C(S)C1 | 0.0 |
| O=C1CC(=S)CC(=S)C1 | 6.0 ± 0.6 |
| O=C1C=C([S-])CC(=[SH+])C1 | 35.5 ± 0.6 |
| [OH+]=C1CC(=S)C=C([S-])C1 | 36.2 ± 0.7 |